[1,5] hydrogen shift: 10 computed examples (electronic energies, gas phase; closed-shell steps only; from a machine-learned potential, ±0.6 kcal/mol)

(barrier, reaction energy; kcal/mol)
Cc1ncccc1O | C=C1N=CCC=C1O | 90.5 | 28.2
COCc1cnco1 | CO/C=C1/C=NCO1 | 87.5 | 15.1
C=C=C(CN)C[SiH3] | C#C[C-](C[NH3+])C[SiH3] | 59.2 | 58.1
C=C1N=CCC1(C)C | CC1=NC=CC1(C)C | 75.4 | -2.6
CC(S)=C=C=NCF | C=C(S)C#CNCF | 66.2 | 2.4
O=CC1=C(C=C=S)CC1 | O/C=C1/CCC1=C=C=S | 23.9 | 11.6
C/C(C=O)=C/CC(C)Br | CC(=C/O)/C=C/C(C)Br | 34.1 | 5.8
O=CC(=N\O)/C(C#CF)=C\O | O=C/C(C#CF)=C(/C=O)NO | 10.4 | 4.0
NC1=C(F)C=CC1 | N=C1CCC=C1F | 84.1 | -4.9
[SiH3]c1cnco1 | [SiH2]=C1C=NCO1 | 75.2 | 36.8